Partners for C=CCCN: lowest computed barriers found (gas phase, electronic energies; relative to separate molecules; machine-learned potential)

| partner | products | barrier (kcal/mol) | reaction energy (kcal/mol) |
|---|---|---|---|
| hydrogen cyanide | N=CC/C=C\CN | 37.1 ± 0.5 | -8.3 ± 0.5 |
| aniline | N=C1C=CC=CC1CCCCN | 44.2 ± 0.8 | +4.5 ± 0.9 |
| ethanol | CCOC(C)CCN | 52.2 ± 0.6 | -18.4 ± 0.6 |
| ozone | NCCC1COOO1 | 3.2 ± 1.1 | -56.7 ± 1.2 |